Loss of carbon monoxide: 6 computed examples (electronic energies, gas phase; products apart; closed-shell steps only; ±2 kJ/mol)

(barrier, reaction energy; kJ/mol)
C[SiH](C=O)CN>>C[SiH2]CN.[C-]#[O+]  200  -3
CC1NC(=N)C1=O>>C/C=N\C=N.[C-]#[O+]  344  19
N=C(F)C(=O)C(=O)F>>O=C(F)N[C]F.[C-]#[O+]  229  109
O=CS[C@H]1C[C@H]1O>>O[C@@H]1C[C@@H]1S.[C-]#[O+]  265  30
CCC(O)C(N)=C=O>>CCC(O)C=N.[C-]#[O+]  318  -43
C=C(CSC)C(=C)OC=O>>C=C(CSC)C(C)=O.[C-]#[O+]  183  -24